Substituent effects on [R]C=CC#N with hydrogen bromide (addition), calculated (gas phase, electronic energies; relative to separate molecules; closed-shell steps only; lowest routes found; from a machine-learned potential)

R = 4-methoxyphenyl: Br.COc1ccc(/C=C\C#N)cc1 → COc1ccc(CC(Br)C#N)cc1

| R | barrier (eV) | reaction energy (eV) |
|---|---|---|
| H | 1.81 ± 0.09 | -0.76 ± 0.02 |
| 2-oxopropyl | 1.83 ± 0.09 | -0.70 ± 0.03 |
| carbamoyl | 1.84 ± 0.09 | -0.72 ± 0.03 |
| fluoromethyl | 1.91 ± 0.09 | -0.67 ± 0.02 |
| hydroxymethyl | 1.92 ± 0.09 | -0.73 ± 0.02 |
| cyano | 2.02 ± 0.09 | -0.66 ± 0.02 |
| 4-methoxyphenyl | 2.06 ± 0.10 | -0.53 ± 0.04 |
| 2-furyl | 2.09 ± 0.09 | -0.48 ± 0.03 |
| phenoxy | 2.16 ± 0.10 | -0.49 ± 0.04 |
| acetamido | 2.26 ± 0.09 | -0.41 ± 0.03 |
| dimethylamino | 2.46 ± 0.09 | -0.26 ± 0.03 |